Computed reactions, easiest found (gas phase, no zero-point energy; products apart; closed-shell steps only)

reaction, barrier, reaction energy (kcal/mol)
CC(C)(F)CNNSN1CC1 -> C1CN1.CC(C)(F)CNN=S | 51 ± 2 | 7 ± 1
CC(C)(F)CNNSN1CC1 -> C=C(C)CNNSN1CC1.F | 63 ± 1 | 20 ± 1
CC(C)(F)CNNSN1CC1 -> CC(C)=CNNSN1CC1.F | 63 ± 1 | 14 ± 1
CN(CO)C(F)NS -> CN(/C=N/S)CO.F | 16 ± 1 | 4 ± 1
CN(CO)C(F)NS -> C=O.CNC(F)NS | 46 ± 1 | 18 ± 1
CN(CO)C(F)NS -> C[NH+](CO)C(F)[N-]S | 46 ± 1 | 33 ± 1
CN(CO)C(F)NS -> C=NC(F)NS.CO | 84 ± 1 | 23 ± 1
CN(CO)C(F)NS -> CF.OC/N=C/NS | 93 ± 1 | 19 ± 1